Loss of acetylene: 4 computed examples (gas phase, electronic energies; products apart; closed-shell steps only; from a machine-learned potential, ±0.6 kcal/mol)

(barrier, reaction energy; kcal/mol)
C#CC(S)C=C>>C#C.C=C=CS  70.0  +36.4
C=CNC(=C=O)C(=O)C(O)=S>>C#C.N=C(C=O)C(=O)C(O)=S  78.5  +36.6
C=CC(C)(C(=C)N)C(F)=S>>C#C.C/C(N)=C(/C)C(F)=S  62.2  +25.9
C=CNC(=O)C(C)F>>C#C.CC(F)C(=N)O  75.3  +49.5